Ring closure (ring of 6), calculated (electronic energies, gas phase; closed-shell steps only; machine-learned potential, ±3 kJ/mol)

(barrier, reaction energy; kJ/mol)
COC(=O)C1=C(C=C=N)CS1 | COC1=C2SCC2=CC(=N)O1 | 70 | +5
C#CN(N)SCSC | C[S+]1C=[C-]N(N)SC1 | 122 | +99
C=C=C=CC(=C)SC | CSC1=CC#CCC1 | 191 | +55
CC#CC#C/C=C(\C)Br | CC1=C=C=C=CC1(C)Br | 340 | +303